Substituent effects on [R]c1cc(=O)[nH]c(=O)[nH]1 (hydrogen shift), computed (electronic energies, gas phase; closed-shell steps only; lowest routes found; ±0.8 kcal/mol)

R = amino: Nc1cc(=O)[nH]c(=O)[nH]1 → NC1=CC(=O)[NH2+]C([O-])=N1

barrier, kcal/mol
CN(C)c1cc(=O)[nH]c(=O)[nH]1 → CN(C)C1=CC(=O)[NH2+]C([O-])=N1: 75.7
Nc1cc(=O)[nH]c(=O)[nH]1 → NC1=CC(=O)[NH2+]C([O-])=N1: 77.1
O=c1cc(F)[nH]c(=O)[nH]1 → O=C1C=C(F)N=C([O-])[NH2+]1: 80.4
O=c1cc(OC(F)(F)F)[nH]c(=O)[nH]1 → O=C1C=C(OC(F)(F)F)N=C([O-])[NH2+]1: 81.1
CSc1cc(=O)[nH]c(=O)[nH]1 → CSC1=CC(=O)[NH2+]C([O-])=N1: 81.5
O=c1cc(Oc2ccccc2)[nH]c(=O)[nH]1 → O=C1C=C(Oc2ccccc2)N=C([O-])[NH2+]1: 82.3
O=c1cc(-c2ccc(Cl)cc2)[nH]c(=O)[nH]1 → O=C1C=C(c2ccc(Cl)cc2)N=C([O-])[NH2+]1: 82.4
COc1cc(=O)[nH]c(=O)[nH]1 → COC1=CC(=O)[NH2+]C([O-])=N1: 82.4
O=c1cc(-c2ccco2)[nH]c(=O)[nH]1 → O=C1C=C(c2ccco2)N=C([O-])[NH2+]1: 82.5
O=c1cc(-c2ccncc2)[nH]c(=O)[nH]1 → O=C1C=C(c2ccncc2)N=C([O-])[NH2+]1: 82.8
CS(=O)c1cc(=O)[nH]c(=O)[nH]1 → CS(=O)C1=CC(=O)[NH2+]C([O-])=N1: 82.8
C=C(C)c1cc(=O)[nH]c(=O)[nH]1 → C=C(C)C1=CC(=O)[NH2+]C([O-])=N1: 83.0
CS(=O)(=O)c1cc(=O)[nH]c(=O)[nH]1 → CS(=O)(=O)C1=CC(=O)[NH2+]C([O-])=N1: 83.0
CP(C)c1cc(=O)[nH]c(=O)[nH]1 → CP(C)C1=CC(=O)[NH2+]C([O-])=N1: 83.1
O=c1cc(C(F)(F)F)[nH]c(=O)[nH]1 → O=C1C=C(C(F)(F)F)N=C([O-])[NH2+]1: 83.7
O=c1cc(C(F)F)[nH]c(=O)[nH]1 → O=C1C=C(C(F)F)N=C([O-])[NH2+]1: 84.1
N#Cc1cc(=O)[nH]c(=O)[nH]1 → N#CC1=CC(=O)[NH2+]C([O-])=N1: 84.1
Cc1cc(=O)[nH]c(=O)[nH]1 → CC1=CC(=O)[NH2+]C([O-])=N1: 84.5
O=c1cc(CCl)[nH]c(=O)[nH]1 → O=C1C=C(CCl)N=C([O-])[NH2+]1: 84.9
O=c1cc([SiH3])[nH]c(=O)[nH]1 → O=C1C=C([SiH3])N=C([O-])[NH2+]1: 85.0
O=c1cc(Cc2ccccc2)[nH]c(=O)[nH]1 → O=C1C=C(Cc2ccccc2)N=C([O-])[NH2+]1: 85.1
O=c1cc(C2CO2)[nH]c(=O)[nH]1 → O=C1C=C(C2CO2)N=C([O-])[NH2+]1: 85.3
C=Cc1cc(=O)[nH]c(=O)[nH]1 → C=CC1=CC(=O)[NH2+]C([O-])=N1: 85.3
C#Cc1cc(=O)[nH]c(=O)[nH]1 → C#CC1=CC(=O)[NH2+]C([O-])=N1: 85.4
C=CCc1cc(=O)[nH]c(=O)[nH]1 → C=CCC1=CC(=O)[NH2+]C([O-])=N1: 85.8
O=c1cc(CF)[nH]c(=O)[nH]1 → O=C1C=C(CF)N=C([O-])[NH2+]1: 86.2
C[Si](C)(C)c1cc(=O)[nH]c(=O)[nH]1 → C[Si](C)(C)C1=CC(=O)[NH2+]C([O-])=N1: 86.5
CC(=O)c1cc(=O)[nH]c(=O)[nH]1 → CC(=O)C1=CC(=O)[NH2+]C([O-])=N1: 87.2
O=c1cc(CCO)[nH]c(=O)[nH]1 → O=C1C=C(CCO)N=C([O-])[NH2+]1: 87.3
O=Cc1cc(=O)[nH]c(=O)[nH]1 → O=CC1=CC(=O)[NH2+]C([O-])=N1: 87.5
O=c1cc(CO)[nH]c(=O)[nH]1 → O=C1C=C(CO)N=C([O-])[NH2+]1: 87.8
COCc1cc(=O)[nH]c(=O)[nH]1 → COCC1=CC(=O)[NH2+]C([O-])=N1: 88.1
O=C(O)c1cc(=O)[nH]c(=O)[nH]1 → O=C1C=C(C(=O)O)N=C([O-])[NH2+]1: 88.4
CC(=O)Nc1cc(=O)[nH]c(=O)[nH]1 → CC(=O)NC1=CC(=O)[NH2+]C([O-])=N1: 88.9
NCc1cc(=O)[nH]c(=O)[nH]1 → NCC1=CC(=O)[NH2+]C([O-])=N1: 88.9
NC(=O)c1cc(=O)[nH]c(=O)[nH]1 → NC(=O)C1=CC(=O)[NH2+]C([O-])=N1: 90.0